Loss of hydrogen bromide, calculated barrier and reaction energy (gas phase, no zero-point energy; products apart; closed-shell steps only; machine-learned potential, ±0.6 kcal/mol)

(barrier, reaction energy; kcal/mol)
CCC(=O)OC(Br)CC | Br.C/C=C/OC(=O)CC | 44.0 | 21.2
CCC(Br)CC(C)(C)OC | Br.CC/C=C\C(C)(C)OC | 57.7 | 25.3
O=C1OCNC1(O)Br | Br.O=C1OCN=C1O | 19.0 | 5.4
C[C@H](CC(S)S)[C@@H](S)Br | Br.CC(C=S)CC(S)S | 36.8 | 18.8
O=C(Br)/C=C1/CN1 | Br.O=C=C=C1CN1 | 42.7 | 40.7
C=C(C)/C(C=O)=N/C(C)(O)Br | Br.C=C(C)/C(C=O)=N/C(C)=O | 27.2 | 4.7